Lowest calculated barriers found (gas phase, no zero-point energy; reactants and products apart)

C=NCNC(F)CC=O

| product | reaction energy (kcal/mol) | barrier (kcal/mol) | kind |
|---|---|---|---|
| C=NCN/C=C/C=O.F | 7.7 ± 0.6 | 39.2 ± 0.6 | loss of hydrogen fluoride |
| C=NC/N=C/CC=O.F | 15.4 ± 0.6 | 47.0 ± 0.6 | loss of hydrogen fluoride |
| C=NC/N=C(\F)CCO | 0.6 ± 0.6 | 64.3 ± 0.6 |  |

CS[C@H](O)[C@H]1N[C@H]1F

| product | reaction energy (kcal/mol) | barrier (kcal/mol) | kind |
|---|---|---|---|
| CS.O=C[C@H]1N[C@H]1F | 15.1 ± 0.6 | 50.4 ± 0.6 | loss of methanethiol |
| CS[C@H](O)[C@@H]1C=N1.F | 22.4 ± 0.6 | 63.3 ± 0.6 | loss of hydrogen fluoride |
| CSC(O)C/N=C/F | -16.1 ± 0.6 | 64.7 ± 0.6 |  |
| CS[C@H](O)[C@H](F)C=N | -12.4 ± 0.6 | 65.1 ± 0.6 |  |
| CS/C=C1/NC1F.O | 24.8 ± 0.6 | 79.6 ± 0.6 | loss of water |
| CSC=O.FC1CN1 | 9.0 ± 0.6 | 86.9 ± 0.6 |  |

C=NP(C)CO.CB(P)OC=S

| product | reaction energy (kcal/mol) | barrier (kcal/mol) | kind |
|---|---|---|---|
| C=NP(C)COC(S)OB(C)P | -13.0 ± 0.8 | 27.8 ± 0.8 | addition |

C=NC(CC)(CO)OO

| product | reaction energy (kcal/mol) | barrier (kcal/mol) | kind |
|---|---|---|---|
| C=NC(=O)CC.C=O.O | -41.2 ± 0.6 | 35.9 ± 2.1 |  |
| CCC1(OO)COCN1 | -10.0 ± 0.6 | 53.7 ± 0.6 |  |
| CCC1(CO)NCOO1 | -13.1 ± 0.6 | 55.9 ± 0.7 |  |